Loss of hydrogen fluoride, calculated (electronic energies, gas phase; products apart, ions in contact; closed-shell steps only)

reaction energy, barrier in kcal/mol
CN(C)[C@](O)(F)[C@@](C)(F)S>>CN(C)C(=O)C(C)(F)S.F  -1.4 ± 0.7  26.5 ± 0.7
C=CC(F)(CC)OCC>>C=C/C(=C/C)OCC.F  17.2 ± 0.6  51.7 ± 0.6
CC(=[OH+])C(F)(F)F>>C=C(O)[C+](F)F.F  21.4 ± 0.5  52.4 ± 0.5
C[C@H]1NCC[C@@]1(C)F>>C=C1CCNC1C.F  18.8 ± 0.6  55.4 ± 0.6
CCC(=O)/C(CC)=C(/N)F>>CCC(=O)C(=C=N)CC.F  18.4 ± 0.7  56.0 ± 0.7
CC(=O)OC(CCF)P(C)C>>C=CC(OC(C)=O)P(C)C.F  14.1 ± 0.8  62.9 ± 0.8
CC(=O)OC(C)CCF>>C=CC(C)OC(C)=O.F  14.5 ± 0.6  64.1 ± 0.7
FCC1COC=CO1>>C=C1COC=CO1.F  10.4 ± 0.6  67.9 ± 0.6
CC(=O)OC(CC(F)(F)F)C(F)(F)F>>CC(=O)OC(C=C(F)F)C(F)(F)F.F  31.8 ± 1.0  75.3 ± 1.0
C=C1NC1CF>>C=C1NC1=C.F  19.5 ± 0.4  76.2 ± 0.4